Reactions found by calculation (electronic energies, gas phase; relative to separate molecules; products apart, ions in contact; closed-shell steps only)

C/C(=C(\N(C)CF)[CH3:3])[CH2:1][F:2] → CC(C(N(C)CF)=[CH2:3])=[CH2:1].[FH:2] (loss of hydrogen fluoride): broken C1–F2, C3–H4; formed F2–H4; barrier 207 ± 3 kJ/mol, ΔE 29 ± 3 kJ/mol


CC[SiH2][CH:1](PON)N(C)[NH2:2] → CC[SiH2][C-:1](PON)N(C)[NH3+:2] ([1,3] hydrogen shift): broken C1–H3; formed N2–H3; barrier 220 ± 3 kJ/mol, ΔE 142 ± 3 kJ/mol

CC[SiH2][CH:1](PON)[N:2](C)[NH2:3] → CC[SiH2]/[C:1](PON)=[N:2]\C.[NH3:3] (loss of ammonia): broken C1–H4, N2–N3; formed N3–H4; barrier 229 ± 3 kJ/mol, ΔE -49 ± 3 kJ/mol

CC[SiH2:1][CH:2]([PH:3]ON)[N:4](C)[NH2:5] → CC[SiH2:1][P:3](ON)/[CH:2]=[N:4]/C.[NH3:5] (loss of ammonia): broken Si1–C2, P3–H6, N4–N5; formed Si1–P3, N5–H6; barrier 233 ± 3 kJ/mol, ΔE -70 ± 3 kJ/mol

CC[SiH2]C(PON)[N:1]([CH3:2])[NH2:3] → CC[SiH2]C(PON)[N:1]=[CH2:2].[NH3:3] (loss of ammonia): broken N1–N3, C2–H4; formed N3–H4; barrier 315 ± 3 kJ/mol, ΔE -47 ± 3 kJ/mol

C[CH2:1][SiH2:2][CH:3](PON)[N:4](C)N → C[CH2:1][CH:3](PON)[SiH2:2][N:4](C)N (rearrangement): broken C1–Si2, C3–N4; formed C1–C3, Si2–N4; barrier 328 ± 3 kJ/mol, ΔE -74 ± 3 kJ/mol


C=C(N)C(=O)[CH:1]([NH2:2])[Br:3] → C=C(N)C(=O)[CH:1]=[NH:2].[BrH:3] (loss of hydrogen bromide): broken C1–Br3, N2–H4; formed Br3–H4; barrier 112 ± 2 kJ/mol, ΔE 87 ± 2 kJ/mol

N[C:2](C(=O)[CH:3]([NH2:4])[Br:5])=[CH2:1] → N[C:2](C(=O)[CH:3]=[NH:4])([CH3:1])[Br:5] (rearrangement): broken C3–Br5, N4–H6; formed C1–H6, C2–Br5; barrier 155 ± 2 kJ/mol, ΔE 10 ± 2 kJ/mol

NC(Br)[C:3](C(=[CH2:1])[NH2:2])=[O:4] → N[C@@H](Br)[C@:3]1([OH:4])C(=[NH:2])[CH2:1]1 (rearrangement): broken N2–H5; formed C1–C3, O4–H5; barrier 235 ± 2 kJ/mol, ΔE 142 ± 2 kJ/mol

C=C(N)C(=[O:1])[CH:2](N)Br → C=C(N)/C([OH:1])=[C:2](\N)Br ([1,3] hydrogen shift): broken C2–H3; formed O1–H3; barrier 305 ± 2 kJ/mol, ΔE 62 ± 2 kJ/mol


CCCC1=C=[CH:1][CH2:2][CH2:3][CH2:4]1 → CCCC(C#[CH:1])=[CH2:4].[CH2:2]=[CH2:3] (retro-[4+2] cycloaddition): broken C1–C2, C3–C4; barrier 200 ± 2 kJ/mol, ΔE 79 ± 2 kJ/mol

C1C[C:2](CC[CH3:1])=[C:3]=[CH:4]C1 → C1C[C:2]23CC[CH2:1][C@H:3]2[C@@H:4]3C1 (rearrangement): broken C1–H5; formed C1–C3, C2–C4, C3–H5; barrier 251 ± 2 kJ/mol, ΔE -164 ± 2 kJ/mol


C[c:2]1n[nH]oc1=O.N[PH:1][C@@H]1N[C@H]1O → C[CH:2]1N=[NH+]OC1=O.N[P-:1][C@@H]1N[C@H]1O (hydrogen transfer between molecules): broken P1–H3; formed H3–C2; barrier 181 ± 10 kJ/mol, ΔE 154 ± 9 kJ/mol


C=C[C@H:1]1[CH2:2][C@H:3](C)[O:4]1 → C=C[CH:1]=[O:4].C[CH:3]=[CH2:2] (retro-[2+2] cycloaddition): broken C1–C2, C3–O4; barrier 258 ± 1 kJ/mol, ΔE 25 ± 1 kJ/mol

C=C[C@H:1]1[CH2:2][C@H:3](C)[O:4]1 → C=C[CH:1]=[CH2:2].C[CH:3]=[O:4] (retro-[2+2] cycloaddition): broken C1–O4, C2–C3; barrier 264 ± 1 kJ/mol, ΔE 17 ± 1 kJ/mol

C=C[C@H]1C[C@H:1]([CH3:2])[O:3]1 → C=CC(C[CH:1]=[CH2:2])[OH:3] (rearrangement): broken C1–O3, C2–H4; formed O3–H4; barrier 265 ± 1 kJ/mol, ΔE -24 ± 1 kJ/mol


CO/C(=C(\C)C(C)=[CH2:1])[CH3:2] → COC(C(C)=C(C)[CH3:1])=[CH2:2] ([1,5] hydrogen shift): broken C2–H3; formed C1–H3; barrier 153 ± 2 kJ/mol, ΔE -10 ± 2 kJ/mol

C=C(C)/C(C)=[C:1](\C)[O:2][CH3:3] → C=C(C)/C(C)=[CH:1]\C.[O:2]=[CH2:3] (loss of formaldehyde): broken C1–O2, C3–H4; formed C1–H4; barrier 426 ± 2 kJ/mol, ΔE 49 ± 2 kJ/mol


FC#C[CH:1]1C=[C:2]1OCS → FC#C/[CH:1]=C/[C:2]OCS (ring opening): broken C1–C2; barrier 125 ± 3 kJ/mol, ΔE 45 ± 3 kJ/mol

FC#CC1C([O:2][CH2:3][SH:4])=[CH:1]1 → FC#CC1C(=[O:2])[CH2:1]1.[CH2:3]=[S:4] (fragmentation): broken O2–C3, S4–H5; formed C1–H5; barrier 135 ± 3 kJ/mol, ΔE -8 ± 3 kJ/mol

FC#CC1C=C1[O:1][CH2:2][SH:3] → FC#CC1C=C1[OH:1].[CH2:2]=[S:3] (fragmentation): broken O1–C2, S3–H4; formed O1–H4; barrier 208 ± 3 kJ/mol, ΔE 75 ± 3 kJ/mol


C/C(=[O+]/CC[CH:2]=[CH2:3])[OH:1] → CC1=[O+]CC[CH2:2][CH2:3][O:1]1 (rearrangement): broken O1–H4; formed O1–C3, C2–H4; barrier 136 ± 1 kJ/mol, ΔE -43 ± 1 kJ/mol

C/[C:1](O)=[O+:2]/CC[CH:3]=[CH2:4] → C[C:1](=[OH+])[CH:3]1CC[O:2][CH2:4]1 (rearrangement): broken C1–O2; formed C1–C3, O2–C4; barrier 208 ± 2 kJ/mol, ΔE 19 ± 2 kJ/mol


CC1=C(Cl)[CH2:1][NH:2][NH:3][CH:4]1C → C/C(C(Cl)=[CH2:1])=[CH:4]/C.[NH:2]=[NH:3] (retro-[4+2] cycloaddition): broken C1–N2, N3–C4; barrier 230 ± 3 kJ/mol, ΔE 144 ± 3 kJ/mol

CC1=C(Cl)[CH2:1][NH:2][NH:3]C1C → C/C(=C(\Cl)[CH:1]=[NH:2])C(C)[NH2:3] (rearrangement): broken C1–H4, N2–N3; formed N3–H4; barrier 287 ± 3 kJ/mol, ΔE -38 ± 3 kJ/mol

CC1[C:1](C)=C(Cl)[CH2:2][NH:3][NH:4]1 → C[C@H]([C@H:1](C)C(Cl)=[CH2:2])[N:4]=[NH:3] (rearrangement): broken C2–N3, N4–H5; formed C1–H5; barrier 293 ± 3 kJ/mol, ΔE 50 ± 3 kJ/mol

CC1=C(Cl)[CH2:1][NH:2]NC1C → CC1=C(Cl)[CH-:1][NH2+:2]NC1C ([1,2] hydrogen shift): broken C1–H3; formed N2–H3; barrier 328 ± 3 kJ/mol, ΔE 200 ± 3 kJ/mol

CC1=C(Cl)CN[NH:1][CH:2]1C → CC1=C(Cl)CN[NH2+:1][C-:2]1C ([1,2] hydrogen shift): broken C2–H3; formed N1–H3; barrier 328 ± 3 kJ/mol, ΔE 231 ± 3 kJ/mol

CC1=[C:1](Cl)[CH2:2][NH:3]NC1C → C/C(C(C)N[N:3]=[CH2:2])=[CH:1]\Cl (rearrangement): broken C1–C2, N3–H4; formed C1–H4; barrier 453 ± 3 kJ/mol, ΔE 56 ± 3 kJ/mol


C[N:1](CCF)C[SH:2] → C[NH+:1](CCF)C[S-:2] ([1,3] hydrogen shift): broken S2–H3; formed N1–H3; barrier 132 ± 2 kJ/mol, ΔE 80 ± 2 kJ/mol

CN(C[SH:1])C[CH2:2][F:3] → CN1C[S:1][CH2:2]C1.[FH:3] (loss of hydrogen fluoride): broken S1–H4, C2–F3; formed S1–C2, F3–H4; barrier 271 ± 2 kJ/mol, ΔE -23 ± 2 kJ/mol

C[N:1](CS)C[CH2:2]F → C[NH+:1](CS)C[CH-:2]F ([1,3] hydrogen shift): broken C2–H3; formed N1–H3; barrier 301 ± 2 kJ/mol, ΔE 292 ± 2 kJ/mol

S[CH2:2]N(C[CH2:3][F:4])[CH3:1] → S/[CH:2]=[N+](\C[CH3:3])[CH2-:1].[FH:4] (loss of hydrogen fluoride): broken C1–H5, C2–H6, C3–F4; formed C3–H5, F4–H6; barrier 418 ± 2 kJ/mol, ΔE 153 ± 2 kJ/mol

C[N:1](CS)[CH2:2][CH2:3]F → C[N:1](CS)[CH:3](F)[CH3:2] (rearrangement): broken N1–C2, C3–H4; formed N1–C3, C2–H4; barrier 500 ± 3 kJ/mol, ΔE -29 ± 2 kJ/mol


CC[C@](C)(N)[C@:1](N)([OH:2])[SH:3] → CCC(C)(N)[C:1](N)=[O:2].[SH2:3] (loss of hydrogen sulfide): broken C1–S3, O2–H4; formed S3–H4; barrier 84 ± 3 kJ/mol, ΔE -37 ± 3 kJ/mol

CC[C@](C)(N)[C@@](O)([NH2:1])[SH:2] → CC[C@](C)(N)[C@@](O)([NH3+:1])[S-:2] ([1,3] hydrogen shift): broken S2–H3; formed N1–H3; barrier 146 ± 3 kJ/mol, ΔE 36 ± 3 kJ/mol

CC[C@](C)(N)[C@:1](S)([NH2:2])[OH:3] → CCC(C)(N)[C:1](S)=[O:3].[NH3:2] (loss of ammonia): broken C1–N2, O3–H4; formed N2–H4; barrier 151 ± 3 kJ/mol, ΔE 0 ± 3 kJ/mol

CC[C@](C)(N)[C@:1](S)([NH2:2])[OH:3] → CCC(C)(N)[C:1](S)=[NH:2].[OH2:3] (loss of water): broken C1–O3, N2–H4; formed O3–H4; barrier 220 ± 3 kJ/mol, ΔE 33 ± 3 kJ/mol

CC[C@:1](C)(N)[C@:2](N)(O)[SH:3] → CC[CH:1](C)N.N[C:2](O)=[S:3] (fragmentation): broken C1–C2, S3–H4; formed C1–H4; barrier 312 ± 3 kJ/mol, ΔE -8 ± 3 kJ/mol